Computed reactions, easiest found (electronic energies, gas phase; relative to separate molecules; ±0.5 kcal/mol)

reaction, barrier, reaction energy (kcal/mol)
CS[C@]12CN[C@H]1O2 >> CSC1NCC1=O  20.0  -26.6
CS[C@]12CN[C@H]1O2 >> CS[C]CNC=O  32.6  -2.9
CS[C@]12CN[C@H]1O2 >> C=C(OC=N)SC  54.4  -26.2
CS[C@]12CN[C@H]1O2 >> CSC1(O)C=NC1  58.7  -15.9
C=[N+](C)[O-].N#CC1CCC1 >> CN1CN=C(C2CCC2)O1  14.4  -22.9
C=[N+](C)[O-].N#CC1CCC1 >> CN(O)C[C@H]1CC[C@H]1C#N  46.9  -22.0
C=[N+](C)[O-].N#CC1CCC1 >> CN(O)C[C@@H]1C[C@@H](C#N)C1  48.2  -21.8